Isomers, calculated energies in kcal/mol (gas phase, no zero-point energy; best shapes found; from a machine-learned potential)

OC1CC=C([SiH3])O1  0.0
OC1([SiH3])C=CCO1  9.7 ± 0.5
O/C=C/C=C(\O)[SiH3]  12.3 ± 0.5
O=C([SiH3])/C=C\CO  15.1 ± 0.5
O/C([SiH3])=C\C1CO1  26.5 ± 0.5
OC/C=C\C(O)=[SiH2]  37.0 ± 0.5

COCC1(C)NSCC1=O  0.0
COCC(C)(N=S)C(C)=O  30.7 ± 2.1
C=C([O-])C(C)(COC)[NH+]=S  55.0 ± 2.1

CC(=O)C(C=O)CC(=O)C1CC1  0.0
CC(=O)C(O)/C=C/C(=O)C1CC1  6.5 ± 0.5
C/C(O)=C(O)/C=C/C(=O)C1CC1  14.4 ± 0.5
CC(=O)[C@@H]1O[C@H]1/C=C(\O)C1CC1  29.3 ± 0.5

CC1=C(Br)C(CO)OC1  0.0
CC1(Br)CO/C1=C/CO  18.1 ± 0.6
C=C=C(O)C(C)(Br)CO  22.4 ± 0.6
CC(Br)(C#CCO)CO  24.8 ± 0.6
CC(O)(C#CCO)CBr  25.1 ± 0.6
C[C@@]12CO[C@@H](CO)[C-]1[Br+]2  62.5 ± 0.6

C=C/C(O)=C/C=C\O  0.0
C=CC(=O)/C=C/CO  1.5 ± 0.3
OC/C=C/C1=CCO1  26.0 ± 0.3
C=C1C(=O)C1CCO  36.0 ± 0.3

O=C(Br)/C=C/CO  0.0
O=C(Br)[C@@H]1C[C@H]1O  4.7 ± 0.5
O=C=CC(Br)CO  8.3 ± 0.5
O=C(Br)CC1CO1  12.4 ± 0.5
O/C(Br)=C\C1CO1  27.4 ± 0.5
OCC=C=C(O)Br  36.6 ± 0.5